Computed reactions, easiest found (gas phase, electronic energies; reactants and products apart; closed-shell steps only; machine-learned potential)

# COCC(=O)C#CN(C)C=O
1. C=C(O)C#CN(C)C=O.C=O; barrier 60.0 ± 0.8 kcal/mol   ΔE 17.3 ± 0.8 kcal/mol  (loss of formaldehyde)
2. CO/C=C(\[O-])C=C=[N+](C)C=O; barrier 64.5 ± 0.8 kcal/mol   ΔE 34.7 ± 2.1 kcal/mol  ([1,3] hydrogen shift)
3. COCC#CC(=O)N(C)C=O; barrier 66.2 ± 0.8 kcal/mol   ΔE -14.0 ± 0.8 kcal/mol  ([1,3] shift of a group)
4. C=O.CC(=C=C=O)N(C)C=O; barrier 88.5 ± 0.8 kcal/mol   ΔE -3.7 ± 0.8 kcal/mol  (loss of formaldehyde)
5. COCC(=C=C=NC=O)OC; barrier 98.4 ± 0.8 kcal/mol   ΔE 18.9 ± 0.8 kcal/mol  ([1,5] shift of a group)

# C/C([SiH3])=C1/CC1N
1. CC(=[SiH2])/C(C)=C\N; barrier 37.8 ± 0.6 kcal/mol   ΔE -4.0 ± 0.5 kcal/mol
2. C=C([SiH3])C(=C)CN; barrier 45.3 ± 0.5 kcal/mol   ΔE -16.5 ± 0.5 kcal/mol
3. C/C([SiH3])=C(/C)C=N; barrier 65.5 ± 0.5 kcal/mol   ΔE -22.1 ± 0.5 kcal/mol

# OC[C@@]12C[C@@H]1N2.S=C1CCOC1
1. OCC12CC1[NH+]2C1([S-])CCOC1; barrier 10.4 ± 0.8 kcal/mol   ΔE -2.6 ± 0.8 kcal/mol  (addition)
2. C1C[C@H](SOC[C@@]23C[C@@H]2N3)CO1; barrier 59.3 ± 0.9 kcal/mol   ΔE -0.5 ± 0.8 kcal/mol  (addition)

# C#CC1=CCC(C#CO)O1
1. C#C[C-](C=C)/[O+]=C/C#CO; barrier 66.3 ± 2.0 kcal/mol   ΔE 45.7 ± 2.0 kcal/mol  (ring opening)
2. C#C[C@@H]1O[C@@H]2C[C@H]1C2=C=O; barrier 70.0 ± 0.5 kcal/mol   ΔE -6.0 ± 0.4 kcal/mol